Computed reactions, easiest found (gas phase, electronic energies; products apart)

reaction, barrier, reaction energy (kcal/mol)
O=C1O[C@@H]2C[C@@H]2O1>>C=CC=O.O=C=O,49.1 ± 0.3,-19.0 ± 0.3
O=C1O[C@@H]2C[C@@H]2O1>>Cc1coc(=O)o1,67.3 ± 2.0,-17.9 ± 0.3
O=C1O[C@@H]2C[C@@H]2O1>>C=C1COC(=O)O1,70.8 ± 0.3,-13.8 ± 0.3
O=C1O[C@@H]2C[C@@H]2O1>>O=C1OC=CCO1,73.5 ± 2.0,-7.5 ± 0.3
O=C1O[C@@H]2C[C@@H]2O1>>O=C(O)OC1C=C1,87.2 ± 0.3,22.6 ± 0.3